Easiest reactions found, calculated (gas phase, electronic energies; relative to separate molecules; ±3 kJ/mol)

{
  "reactant": "CS/N=C/O.[SiH3][SiH]1C=C1",
  "reactions_kj_mol": [
    {
      "product": "C=C[SiH]([SiH3])N(C=O)SC",
      "barrier": 4,
      "reaction_energy": -291
    },
    {
      "product": "CSN(C=O)[C@@H]1C[Si@@H]1[SiH3]",
      "barrier": 88,
      "reaction_energy": -156,
      "type": "addition"
    },
    {
      "product": "CS/C=C\\[SiH]([SiH3])/N=C\\O",
      "barrier": 110,
      "reaction_energy": -285
    }
  ]
}